Lowest calculated barriers found (electronic energies, gas phase; from a machine-learned potential)

C=C(C)C1=C([O-])OC(=O)C1OC
  C=C(C)/C(=C/C(=O)OC)C(=O)[O-]   activation energy 1.03 ± 0.02 eV   ΔE -0.07 ± 0.02 eV
C=CC1/C(=C(/N)N=N)N1CN
  C=C/C=C(/[N-]CN)C(N)=[N+]=N   activation energy 1.08 ± 0.09 eV   ΔE -0.15 ± 0.09 eV  (ring opening)
  C/C=C/C(/N=C/N)=C(/N)N=N   activation energy 1.81 ± 0.03 eV   ΔE -1.98 ± 0.03 eV